Isomers, calculated energies in kJ/mol (gas phase, no zero-point energy; best shapes found; ±3 kJ/mol)

isomer,energy
C[C@@H]1O[C@@H](O)[C@H](CBr)C1=O,0
C[C@@]12OC[C@@H]([C@H](O)O1)[C@@H]2Br,9
C=C[C@H](O)O[C@@H](C)C(=O)Br,67
C[C@H](OC=O)[C@]1(Br)CCO1,69
C[C@@H]1O[C@@H](O)[C@@H]2CO[C@]12Br,78
C[C@H](O)[C@@]1(Br)OC[C@H]1C=O,113
C=C[C@@]1(Br)OC[C@H]1C(O)O,132

isomer,energy
CCC(C)C/C(Cl)=N/O,0
CCC(C)C/C(Cl)=N\O,10
CC[C@H]1C[C@@](Cl)(NO)C1,59